Calculated barriers for different R in [R]CC=C=O with methanol (addition) (gas phase, electronic energies; relative to separate molecules; lowest routes found; from a machine-learned potential)

R = carboxymethyl: CO.O=C=CCCC(=O)O → COC(=O)CCCC(=O)O

| R | barrier (kcal/mol) | reaction energy (kcal/mol) |
|---|---|---|
| trifluoromethoxy | 33.1 ± 0.8 | -42.9 ± 0.8 |
| propynyl | 35.4 ± 0.4 | -43.5 ± 0.4 |
| carboxymethyl | 38.4 ± 0.4 | -42.9 ± 0.4 |
| cyclopropyl | 34.9 ± 0.4 | -42.5 ± 0.4 |
| acetoxy | 35.8 ± 0.4 | -41.1 ± 0.4 |
| H | 34.5 ± 0.2 | -42.8 ± 0.2 |
| methoxymethyl | 37.4 ± 0.4 | -42.4 ± 0.4 |